Easiest reactions found, calculated (gas phase, electronic energies; products apart, ions in contact)

Reactant: C=C/C=C/OP1=NC=[BH-][NH+]=1
Product: C=C[C@@H](C=O)[C@H]1BNP=N1
Reaction energy: +7.3 ± 0.7 kcal/mol
Barrier: 28.4 ± 0.7 kcal/mol

Reactant: C=C/C=C/OP1=NC=[BH-][NH+]=1
Product: [BH-]1=CN=P(OC2C=CC2)=[NH+]1
Reaction energy: +11.0 ± 0.7 kcal/mol
Barrier: 45.3 ± 0.7 kcal/mol

Reactant: C=C/C=C/OP1=NC=[BH-][NH+]=1
Product: C=C/C=C/[O-].[BH-]1=C[N+]#P=[NH+]1
Reaction energy: +44.9 ± 2.1 kcal/mol
Barrier: 49.9 ± 2.1 kcal/mol

Reactant: C=C/C=C/OP1=NC=[BH-][NH+]=1
Product: B1CN=PN1.C=CC=C=O
Reaction energy: +26.7 ± 0.7 kcal/mol
Barrier: 55.7 ± 0.7 kcal/mol